[R]CC(=O)Cl with dimethylborane: computed barriers against R (electronic energies, gas phase; relative to separate molecules; lowest routes found; ±0.03 eV)

R = difluoromethyl: CBC.O=C(Cl)CC(F)F → CBOC(C)(Cl)CC(F)F

barrier, eV
CBC.O=C(Cl)CS → CBOC(C)(Cl)CS: 0.96
CBC.O=C(Cl)COC(F)(F)F → CBOC(C)(Cl)COC(F)(F)F: 0.99
CBC.CN(C)CC(=O)Cl → CBOC(C)(Cl)CN(C)C: 1.00
CBC.O=C(Cl)CCl → CBOC(C)(Cl)CCl: 1.02
CBC.O=C(Cl)CC(F)F → CBOC(C)(Cl)CC(F)F: 1.04
CBC.CC(C)(C)CC(=O)Cl → CBOC(C)(Cl)CC(C)(C)C: 1.08
CBC.NCCC(=O)Cl → CBOC(C)(Cl)CCN: 1.15